Calculated start, saddle point and product (gas phase, no zero-point energy; machine-learned potential, ±0.03 eV)

C=N[C@]1(C)N=COC[C@H]1C → C#N.CC1=NCOCC1C (loss of hydrogen cyanide)

22
reactant, positions in Å
C -2.2 -0.9 1.4
N -1.6 -0.9 0.3
C -0.2 -0.5 0.4
C 0.6 -1.7 -0.1
N 0.2 -0.1 1.7
C 1.0 0.9 1.9
O 1.5 1.7 1.0
C 1.3 1.4 -0.4
C -0.1 0.8 -0.6
C -0.3 0.4 -2.0
H -3.3 -1.2 1.4
H -1.8 -0.7 2.4
H 1.7 -1.4 -0.2
H 0.2 -2.1 -1.0
H 0.6 -2.4 0.7
H 1.3 1.2 2.9
H 2.1 0.7 -0.7
H 1.3 2.3 -1.0
H -0.8 1.5 -0.2
H -0.4 1.4 -2.6
H -1.3 -0.1 -2.1
H 0.5 -0.2 -2.4

22
transition state, 2.21 eV above the reactant
C -2.0 0.2 1.8
N -2.0 -0.5 0.9
C 0.0 -0.7 0.2
C -0.1 -2.1 -0.4
N 0.6 -0.6 1.4
C 0.6 0.6 1.9
O 0.6 1.8 1.2
C 0.9 1.6 -0.2
C 0.0 0.5 -0.8
C 0.6 0.1 -2.2
H -2.7 0.6 2.5
H -0.8 0.5 2.3
H 0.8 -2.4 -0.9
H -1.0 -2.2 -1.0
H -0.2 -2.8 0.4
H 1.1 0.7 2.9
H 1.9 1.3 -0.2
H 0.7 2.5 -0.7
H -1.0 0.8 -0.9
H 0.6 1.0 -2.8
H -0.0 -0.6 -2.7
H 1.6 -0.3 -2.1

22
product, 0.25 eV relative to the reactant
C -3.1 1.0 0.9
N -4.1 0.5 0.5
C 0.3 -0.9 0.3
C 0.2 -2.3 -0.3
N 0.4 -0.8 1.5
C 0.4 0.5 2.1
O -0.1 1.6 1.3
C 0.6 1.5 0.0
C 0.2 0.2 -0.7
C 1.0 0.0 -1.9
H -2.1 1.4 1.1
H -0.3 0.5 3.0
H 1.1 -2.5 -0.9
H -0.6 -2.4 -0.9
H 0.2 -3.0 0.5
H 1.4 0.8 2.4
H 1.6 1.5 0.2
H 0.3 2.4 -0.5
H -0.9 0.3 -1.0
H 1.0 0.9 -2.6
H 0.7 -0.8 -2.6
H 2.1 -0.2 -1.7

Changing bonds at start, saddle and product (Å; atoms numbered as listed): C1–H12 1.09, 1.33, 3.55; N2–C3 1.46, 2.12, 4.63; C6–H12 3.27, 1.38, 1.09


Cc1ccc(CC#[O+])cc1 → C[C+]1C=CC(C=C=O)C=C1 ([1,2] hydrogen shift)

19
reactant, positions in Å
C -0.6 0.7 2.6
C 0.6 1.2 3.0
O 1.7 1.6 3.3
C -0.4 0.3 1.1
C 0.1 -1.0 0.9
C 0.3 -1.4 -0.4
C 0.1 -0.5 -1.5
C 0.3 -0.9 -2.9
C -0.3 0.8 -1.2
C -0.6 1.2 0.1
H -1.3 1.5 2.7
H -0.9 -0.1 3.2
H 0.3 -1.7 1.7
H 0.7 -2.4 -0.6
H -0.5 -1.5 -3.3
H 1.2 -1.6 -3.0
H 0.5 -0.1 -3.6
H -0.5 1.5 -2.0
H -0.9 2.2 0.3

19
transition state, 1.98 eV above the reactant
C 0.0 0.6 2.7
C 0.3 1.9 3.0
O 0.6 3.0 3.3
C -0.1 0.3 1.2
C -0.2 -1.1 0.9
C -0.1 -1.5 -0.4
C 0.0 -0.6 -1.5
C 0.1 -1.0 -2.9
C 0.1 0.8 -1.1
C -0.0 1.2 0.2
H -1.1 0.6 1.8
H -0.1 -0.1 3.4
H -0.3 -1.9 1.7
H -0.1 -2.6 -0.7
H -0.8 -1.6 -3.2
H 1.0 -1.7 -3.0
H 0.2 -0.2 -3.6
H 0.1 1.5 -1.9
H 0.0 2.3 0.4

19
product, 1.20 eV relative to the reactant
C 0.0 0.7 2.6
C 1.2 1.3 2.6
O 2.2 1.8 2.5
C -0.7 0.2 1.3
C -0.2 -1.2 0.9
C 0.1 -1.4 -0.4
C 0.0 -0.4 -1.4
C 0.3 -0.7 -2.8
C -0.4 0.9 -1.0
C -0.7 1.2 0.3
H -1.7 0.1 1.6
H -0.4 0.5 3.6
H -0.2 -1.9 1.7
H 0.4 -2.4 -0.7
H -0.6 -1.2 -3.2
H 1.1 -1.5 -2.8
H 0.6 0.1 -3.3
H -0.4 1.7 -1.8
H -1.0 2.2 0.5

Changing bonds at start, saddle and product (Å; atoms numbered as listed): C1–H11 1.09, 1.42, 2.10; C4–H11 2.20, 1.22, 1.11